Calculated barriers for different R in [R]C1C=CC2=CC=CC21 ([1,5] hydrogen shift) (electronic energies, gas phase; closed-shell steps only; lowest routes found)

R = silyl: [SiH3][C@@H]1C=CC2=CC=C[C@H]21 → [SiH3]C1=CC=C2CC=CC12

| R | barrier (kcal/mol) | reaction energy (kcal/mol) |
|---|---|---|
| methoxymethyl | 72.4 ± 0.5 | 3.0 ± 0.5 |
| carboxy | 67.6 ± 0.5 | -1.3 ± 0.4 |
| H | 72.3 ± 0.4 | 3.5 ± 0.3 |
| ethyl | 71.1 ± 0.4 | 2.4 ± 0.4 |
| silyl | 69.0 ± 0.7 | -0.9 ± 0.6 |
| dihydroxyboryl | 68.9 ± 0.8 | -3.9 ± 0.8 |
| methylthio | 69.2 ± 0.7 | 0.4 ± 0.7 |
| fluoro | 70.3 ± 0.7 | 5.9 ± 0.6 |
| oxiranyl | 71.1 ± 0.5 | 2.6 ± 0.5 |
| formyl | 65.7 ± 0.4 | -3.5 ± 0.4 |
| chloro | 69.8 ± 0.7 | 3.8 ± 0.6 |
| trimethylsilyl | 69.4 ± 0.9 | -0.6 ± 0.9 |
| tert-butyl | 70.8 ± 0.5 | 2.6 ± 0.5 |
| chloromethyl | 72.0 ± 0.7 | 2.5 ± 0.7 |